Computed reactions and their energies (gas phase, electronic energies; machine-learned potential, ±0.5 kcal/mol)

CC(C)CC([SiH3])Cl

| product | reaction energy (kcal/mol) |
|---|---|
| CC(C)CC[SiH2]Cl | -38.9 |
| CC(C[SiH3])CCCl | 0.0 |